Computed reactions and their energies (gas phase, electronic energies; products apart; closed-shell steps only; ±0.6 kcal/mol)

product, reaction energy (kcal/mol)

**CC(S)C1=NNC1**
C=C(N=N)C(C)S	-3.0  (ring opening)
C=N.CC(S)C#N	-16.8  (retro-[2+2] cycloaddition)
CN/N=C1\SC1C	-1.5
C[C@H]1S[C@]12CNN2	6.1

* * *

**CC#C[C@H]1NC(=O)[C@@H]1C1CCC1**
CC#C[C@H]1N=C(O)[C@@H]1C1CCC1	16.2  ([1,3] hydrogen shift)
C/C=C1\[C@@H]2[C@@H](C3CCC3)C(=O)N12	19.7
CC#CC1NC(O)=C1C1CCC1	31.3  ([1,3] hydrogen shift)
CC#CC(CC1CCC1)N=C=O	-5.5
CC#CC(=N)C(C=O)C1CCC1	9.6

* * *

**CSC1C=C(C)COC1**
C=S.CC1C=CCOC1	29.8
C=C(/C=C(/C)CO)SC	11.0

* * *

**NC(=O)C1CNC1=O**
N/C(O)=C/CN=C=O	16.9
C=CC(N)=O.N=C=O	11.9  (retro-[2+2] cycloaddition)
C=NC(=O)/C=C(/N)O	13.2
N/C(O)=C1\CNC1=O	19.6  ([1,3] hydrogen shift)
NC(=O)C1CN=C1O	18.7  ([1,3] hydrogen shift)
N=C=O.O=C1CCN1	19.1  (loss of isocyanic acid)
NC(=O)C1CN1C=O	22.8
C=NC(=O)CC(N)=O	8.6